Computed reactions, easiest found (electronic energies, gas phase; reactants and products apart; machine-learned potential)

{"reactant": "C=C(C)CC=O.N", "reactions_kj_mol": [{"product": "C=C(C)CC(N)O", "barrier": 122, "reaction_energy": -47, "error": 2, "type": "addition"}, {"product": "CC(C)(N)CC=O", "barrier": 238, "reaction_energy": -74, "error": 2, "type": "addition"}, {"product": "CC(CN)CC=O", "barrier": 254, "reaction_energy": -58, "error": 2, "type": "addition"}]}
{"reactant": "C=CN(C)C.CCC=O", "reactions_kj_mol": [{"product": "C/C=C/OC(C)N(C)C", "barrier": 147, "reaction_energy": -32, "error": 3, "type": "addition"}, {"product": "CCC(O)/C=C/N(C)C", "barrier": 204, "reaction_energy": -63, "error": 3, "type": "addition"}, {"product": "C/C=C\\OCCN(C)C", "barrier": 206, "reaction_energy": 0, "error": 3, "type": "addition"}, {"product": "CCC(CC=O)N(C)C", "barrier": 227, "reaction_energy": -69, "error": 3}, {"product": "CCC(=O)C(C)N(C)C", "barrier": 250, "reaction_energy": -102, "error": 3, "type": "addition"}, {"product": "CCC(C/C=N/C)OC", "barrier": 301, "reaction_energy": -49, "error": 3}, {"product": "C=CN(C)CC(O)CC", "barrier": 329, "reaction_energy": -60, "error": 3, "type": "addition"}, {"product": "C=CN(C)CC=O.CC", "barrier": 356, "reaction_energy": 4, "error": 3}]}
{"reactant": "C=CCC=O.c1c[nH]cn1", "reactions_kj_mol": [{"product": "O=CC[C@H]1C[C@H]2C=N[C@@H]1N2", "barrier": 108, "reaction_energy": -25, "error": 3, "type": "[4+2] cycloaddition"}, {"product": "O=CC[C@H]1C[C@@H]2C=N[C@H]1N2", "barrier": 121, "reaction_energy": -27, "error": 3, "type": "[4+2] cycloaddition"}, {"product": "C=C/C=C\\OC1CNC=N1", "barrier": 176, "reaction_energy": 27, "error": 3, "type": "addition"}, {"product": "C[C@H](CC=O)[C@H]1C=NC=N1", "barrier": 189, "reaction_energy": -51, "error": 3, "type": "addition"}, {"product": "C[C@H](CC=O)[C@@H]1C=NC=N1", "barrier": 196, "reaction_energy": -47, "error": 3, "type": "addition"}]}
{"reactant": "C=C(C)CC(=O)S(C)(=O)=O", "reactions_kj_mol": [{"product": "C=C(C)C=C=O.CS(=O)O", "barrier": 199, "reaction_energy": 99, "error": 3}, {"product": "C=C(C)C(C=O)S(C)(=O)=O", "barrier": 262, "reaction_energy": 8, "error": 3}, {"product": "C=C(C)CC(=O)S(=C)(=O)O", "barrier": 268, "reaction_energy": 186, "error": 3, "type": "[1,3] hydrogen shift"}, {"product": "C=C1COC(S(C)(=O)=O)C1", "barrier": 312, "reaction_energy": 7, "error": 9}, {"product": "C=S1(=O)OCC(C)CC1=O", "barrier": 333, "reaction_energy": 157, "error": 4}]}
{"reactant": "CCO.O=CCS", "reactions_kj_mol": [{"product": "CCOC(O)CS", "barrier": 125, "reaction_energy": -66, "error": 2, "type": "addition"}, {"product": "CC=O.OCCS", "barrier": 131, "reaction_energy": -11, "error": 2}, {"product": "CCSCC=O.O", "barrier": 268, "reaction_energy": -53, "error": 2}, {"product": "CCOC=O.CS", "barrier": 281, "reaction_energy": -58, "error": 2}]}
{"reactant": "NC(=O)C/C=C\\C=O", "reactions_kj_mol": [{"product": "N[C@]12C[C@H](C=CO1)O2", "barrier": 198, "reaction_energy": 138, "error": 2}, {"product": "N=C(O)C/C=C\\C=O", "barrier": 207, "reaction_energy": 53, "error": 2, "type": "[1,3] hydrogen shift"}, {"product": "C=C/C=C\\OC(N)=O", "barrier": 212, "reaction_energy": 15, "error": 2, "type": "[1,5] shift of a group"}, {"product": "C=CCC=O.N=C=O", "barrier": 253, "reaction_energy": 89, "error": 2, "type": "loss of isocyanic acid"}, {"product": "N/C(O)=C/C=C\\C=O", "barrier": 279, "reaction_energy": 70, "error": 2, "type": "[1,3] hydrogen shift"}, {"product": "NC(=O)CC=C=CO", "barrier": 320, "reaction_energy": 106, "error": 2, "type": "[1,3] hydrogen shift"}, {"product": "N[C@H]1C[C@H](C=C=O)O1", "barrier": 332, "reaction_energy": 151, "error": 3}]}